Isomers by computed energy, eV (gas phase, no zero-point energy; best shapes found; ±0.03 eV)

isomer,energy
C=C(F)C(C)(O)Br,0.00
C/C(Br)=C(/F)CO,0.31
C[C@@H](Br)[C@@]1(F)CO1,0.47

isomer,energy
C/C(CBr)=C(/C#N)OCCl,0.00
CC1=C(OCCl)C(=N)C1Br,0.61
C/C(=C\Br)C(=C=N)OCCl,1.12
C/C(=C\Br)C1(OCCl)C=N1,1.58